Hydrogen shift: 6 computed examples (gas phase, no zero-point energy; closed-shell steps only; from a machine-learned potential)

(barrier; kcal/mol)
C=C[C@H]1C[C@H]2CO[C@]1(S)C2=S>>C=C[C@H]1C[C@H]2C=[O+][C@]1(S)[C@H]2[S-]  57.1 ± 0.8
COC(C)C1=NCCNC1=O>>COC(C)C1=C([O-])[NH2+]CC=N1  67.8 ± 0.8
C1=C2CCCB2OCN1>>C1=[NH+]CC2=[B-](CCC2)O1  75.3 ± 0.7
C/N=C(/C)C1=CCCO1>>C/N=C(/C)[C-]1C=CC[OH+]1  80.8 ± 0.6
C/N=C(/C)C1=CCCO1>>C/N=C(/C)[C-]1CCC=[O+]1  66.4 ± 0.7
CC(O)CC1COC1>>CC(O)C[C-]1C[OH+]C1  88.1 ± 0.3